Calculated reactions, lowest barriers found (electronic energies, gas phase; products apart; closed-shell steps only; ±2 kJ/mol)

From CC1=NNCON1

| product | barrier (kJ/mol) | reaction energy (kJ/mol) | kind |
|---|---|---|---|
| C=O.CC(=N)N=N | 82 | -2 | retro-[4+2] cycloaddition |
| C=N/N=C(/C)NO | 149 | 14 |  |
| CC1=N[NH2+]CO[N-]1 | 171 | 79 | hydrogen shift |
| C=C1NNCON1 | 292 | 57 | [1,3] hydrogen shift |

From C=C(S)N(CC)C(C)N

| product | barrier (kJ/mol) | reaction energy (kJ/mol) | kind |
|---|---|---|---|
| C=C([S-])[NH+](CC)C(C)N | 119 | 44 | [1,3] hydrogen shift |
| CC/N=C(/C)S.CC=N | 161 | 18 |  |
| CCN(C(C)=S)C(C)N | 164 | -85 | [1,3] hydrogen shift |
| C=CN.CC/N=C(/C)S | 201 | 30 |  |
| C=CN.CC/N=C(\C)S | 218 | 43 |  |
| C/C(S)=N\C(C)N.C=C | 242 | 48 | loss of ethylene |
| CCC/C(S)=N/C(C)N | 336 | -64 | [1,3] shift of a group |

From C[C@H](F)[C@@H](N)CCl

| product | barrier (kJ/mol) | reaction energy (kJ/mol) | kind |
|---|---|---|---|
| C=CC(N)CCl.F | 261 | 70 | loss of hydrogen fluoride |
| C=C(N)C(C)F.Cl | 264 | 57 | loss of hydrogen chloride |
| C[C@@H](N)[C@H](F)CCl | 269 | 8 |  |
| C[C@H](F)C[C@@H](N)Cl | 271 | -20 |  |
| C/C=C(/N)CCl.F | 272 | 49 | loss of hydrogen fluoride |
| CC(F)/C=C/Cl.N | 290 | 78 | loss of ammonia |
| C[C@H](F)[C@@H]([NH3+])[CH-]Cl | 298 | 254 | [1,3] hydrogen shift |